Reactions found by calculation (gas phase, no zero-point energy; products apart; closed-shell steps only)

N[C@]1(CP[SiH3])C[CH2:1][C@H:2]1[OH:3] → NC(CP[SiH3])(C[CH3:1])[CH:2]=[O:3] (rearrangement): broken C1-C2, O3-H4; formed C1-H4; barrier 77 ± 1 kcal/mol   energy change -12 ± 1 kcal/mol

NC(N1C[S:3][CH2:2]1)=[C:1]=O → NC1=[C:1]([O-])[S:3]C[N+]1=[CH2:2] ([1,4] shift of a group): broken C2-S3; formed C1-S3; barrier 29 ± 1 kcal/mol   energy change -30 ± 1 kcal/mol

NC(N1C[S:3][CH2:2]1)=[C:1]=O → NC1=[N+](C[S-:3])[CH2:2][C:1]1=O ([1,5] shift of a group): broken C2-S3; formed C1-C2; barrier 40 ± 1 kcal/mol   energy change -12 ± 1 kcal/mol

NC(=C=O)[N:1]1CS[CH2:2]1 → NC(=C=O)[N-:1]C[S+]=[CH2:2] (ring opening): broken N1-C2; barrier 41 ± 2 kcal/mol   energy change 26 ± 2 kcal/mol

C=C1CCC2=C(C)[CH:1]1[CH2:2]2 → C=C1CCC(=[CH2:2])C(C)=[CH:1]1 (ring opening): broken C1-C2; barrier 22 ± 1 kcal/mol   energy change -58 ± 1 kcal/mol

NC1=C(Cl)[CH2:1][O:2]1 → NC(C(Cl)=[CH2:1])=[O:2] (ring opening): broken C1-O2; barrier 22 ± 1 kcal/mol   energy change -42 ± 1 kcal/mol

N[C:1]1=[C:2](Cl)[CH2:3][O:4]1 → N[C:1]#[C:2]Cl.[CH2:3]=[O:4] (retro-[2+2] cycloaddition): broken C1-O4, C2-C3; barrier 62 ± 1 kcal/mol   energy change 34 ± 1 kcal/mol

ClC1=[C:2]([NH2:1])[O:3]C1 → ClC(C[OH:3])=[C:2]=[NH:1] (rearrangement): broken N1-H4, C2-O3; formed O3-H4; barrier 73 ± 1 kcal/mol   energy change -2 ± 1 kcal/mol

N[C:1]1=[C:2]([Cl:3])C[O:4]1 → N/[C:1](=[C:2]1/C[O:4]1)[Cl:3] (rearrangement): broken C1-O4, C2-Cl3; formed C1-Cl3, C2-O4; barrier 73 ± 1 kcal/mol   energy change 13 ± 1 kcal/mol

CC(/C(F)=[C:2](/C)[CH:3]=O)=[NH:1] → CC1=C(F)[CH:2](C)[C:3](=O)[NH:1]1 (rearrangement): broken C3-H4; formed N1-C3, C2-H4; barrier 31 ± 1 kcal/mol   energy change -24 ± 1 kcal/mol

CC(/C(F)=[C:2](/C)C=O)=[NH:1] → CC1=C(F)[C:2](C)(C=O)[NH:1]1 (ring closure (ring of 4)): formed N1-C2; barrier 45 ± 1 kcal/mol   energy change 21 ± 1 kcal/mol

CC(/C(F)=C(\C=O)[CH3:2])=[NH:1] → C/C(=C(\F)C(C=O)=[CH2:2])[NH2:1] ([1,5] hydrogen shift): broken C2-H3; formed N1-H3; barrier 68 ± 1 kcal/mol   energy change 3 ± 1 kcal/mol

CCCC([CH:2]=C=[CH2:1])[CH:3]=[CH2:4] → CCC[C@@H]1[C@H:2](C#[CH:1])[C@@H:3]1[CH3:4] (rearrangement): broken C1-H5; formed C2-C3, C4-H5; barrier 43 ± 1 kcal/mol   energy change 3 ± 1 kcal/mol

C=C[CH:3]([CH:2]=C=[CH2:1])[CH2:4]CC → C([CH3:1])#[CH:2].C=C/[CH:3]=[CH:4]/CC (fragmentation): broken C2-C3, C4-H5; formed C1-H5; barrier 58 ± 1 kcal/mol   energy change 18 ± 1 kcal/mol

C=[C:1]=[CH:2][CH:3](C=[CH2:4])CCC → C=[C:1]1[CH2:2][C:3](CCC)=C[CH2:4]1 (rearrangement): broken C3-H5; formed C1-C4, C2-H5; barrier 66 ± 1 kcal/mol   energy change -33 ± 1 kcal/mol

C=[CH:4][CH:3](CCC)[CH:2]=C=[CH2:1] → C([CH3:1])#[CH:2].C=[C:4]=[CH:3]CCC (fragmentation): broken C2-C3, C4-H5; formed C1-H5; barrier 71 ± 1 kcal/mol   energy change 33 ± 1 kcal/mol

C=NC1=C(/C=C\C)[O:1][CH:2]1CC → C=N/C(C(/C=C\C)=[O:1])=[CH:2]\CC (ring opening): broken O1-C2; barrier 28 ± 1 kcal/mol   energy change -18 ± 1 kcal/mol

C/C=[CH:2]\C1=C(N=[CH2:1])C(CC)O1 → CC=[C:2]=C1OC(CC)/C1=N/[CH3:1] ([1,5] hydrogen shift): broken C2-H3; formed C1-H3; barrier 45 ± 1 kcal/mol   energy change 12 ± 1 kcal/mol

CCC1OC(/C=[CH:2]\C)=C1N=[CH2:1] → CC[C@H]1OC2=C[C@@H:2](C)[CH2:1]N=C21 (ring closure (ring of 6)): formed C1-C2; barrier 57 ± 2 kcal/mol   energy change -14 ± 1 kcal/mol

CC/[C:1](=N\[CH2:2][CH:3]=[NH:4])C(C)(C)F → CC[CH:1](N=[CH2:2])C(C)(C)F.[CH:3]#[N:4] (loss of hydrogen cyanide): broken C2-C3, N4-H5; formed C1-H5; barrier 50 ± 1 kcal/mol   energy change 11 ± 1 kcal/mol

CC/C(=N\CC=N)[C:1](C)([CH3:2])[F:3] → CC/C(=N\CC=N)[C:1](C)=[CH2:2].[FH:3] (loss of hydrogen fluoride): broken C1-F3, C2-H4; formed F3-H4; barrier 59 ± 1 kcal/mol   energy change 14 ± 1 kcal/mol

CC/[C:1](=N\[CH2:2][CH:3]=[NH:4])C(C)(C)F → CC[C:1]1(C(C)(C)F)N=[CH:2][CH2:3][NH:4]1 (rearrangement): broken C2-H5; formed C1-N4, C3-H5; barrier 68 ± 1 kcal/mol   energy change -13 ± 1 kcal/mol

CC/C(=N\[CH2:1]C=[NH:2])C(C)(C)F → CC/C(=N\[CH:1]=C\[NH2:2])C(C)(C)F ([1,3] hydrogen shift): broken C1-H3; formed N2-H3; barrier 84 ± 1 kcal/mol   energy change -4 ± 1 kcal/mol